Lowest calculated barriers found (gas phase, no zero-point energy; reactants and products apart; closed-shell steps only; from a machine-learned potential)

Reactions of B1CCC=C2N=NNN=C12
→ N#N.N=NC1=C=CCCB1: ΔE = 6.1 ± 0.7 kcal/mol; barrier 25.5 ± 0.7 kcal/mol
→ N#CBCCC=C=NN=N: ΔE = 17.4 ± 0.7 kcal/mol; barrier 50.9 ± 0.7 kcal/mol
→ B1CCCc2nnnnc21: ΔE = -1.5 ± 0.7 kcal/mol; barrier 73.5 ± 0.8 kcal/mol
→ B1=C2[N-][NH+]=NN=C2CCC1: ΔE = 41.9 ± 0.7 kcal/mol; barrier 73.8 ± 2.1 kcal/mol
→ B1CC=CC2=C1NNN=N2: ΔE = 11.6 ± 0.7 kcal/mol; barrier 94.9 ± 0.9 kcal/mol
Reactions of C=C(CO)C(S)CO
→ C/C(=C/S)CO.C=O: ΔE = 18.3 ± 0.6 kcal/mol; barrier 45.3 ± 0.6 kcal/mol
→ C/C(=C\S)CO.C=O: ΔE = 17.4 ± 0.6 kcal/mol; barrier 46.5 ± 0.6 kcal/mol
→ C[C@]1(CO)S[C@@H]1CO: ΔE = -8.3 ± 0.6 kcal/mol; barrier 54.7 ± 0.6 kcal/mol
→ C[C@]1([C@H](S)CO)CO1: ΔE = 6.5 ± 0.6 kcal/mol; barrier 62.2 ± 0.6 kcal/mol
→ C[C@]1(CO)OC[C@@H]1S: ΔE = 2.5 ± 0.6 kcal/mol; barrier 69.1 ± 0.6 kcal/mol
→ C=C(S)C(=C)CO.O: ΔE = 9.2 ± 0.6 kcal/mol; barrier 71.2 ± 0.6 kcal/mol
→ C=C(C=S)CO.CO: ΔE = 20.6 ± 0.6 kcal/mol; barrier 84.0 ± 0.6 kcal/mol
→ C=CC(S)CO.C=O: ΔE = 20.0 ± 0.6 kcal/mol; barrier 93.4 ± 0.6 kcal/mol
→ C=C(CO)CS.C=O: ΔE = 19.9 ± 0.6 kcal/mol; barrier 97.1 ± 0.6 kcal/mol
Reactions of CONC(O)=C=C(F)C(C)=S
→ CONC(=O)C#CC(C)=S.F: ΔE = -7.0 ± 0.8 kcal/mol; barrier 20.3 ± 0.8 kcal/mol
→ C=O.CC(=S)/C(F)=C\C(=N)O: ΔE = -47.7 ± 0.8 kcal/mol; barrier 26.3 ± 0.8 kcal/mol
→ CONC(=O)/C=C(/F)C(C)=S: ΔE = -31.5 ± 0.8 kcal/mol; barrier 34.6 ± 0.8 kcal/mol
→ CO/N=C(O)/C=C(/F)C(C)=S: ΔE = -32.2 ± 0.8 kcal/mol; barrier 34.9 ± 0.8 kcal/mol
→ CO/C(C(=N)O)=C(/F)C(C)=S: ΔE = -57.8 ± 0.8 kcal/mol; barrier 52.5 ± 2.1 kcal/mol
Reactions of C=C1CSSN1.O=C=C=C(F)N=C=O
→ C=C1CSS(O/C=N/C(F)=C=C=O)=N1: ΔE = 15.8 ± 1.0 kcal/mol; barrier 39.2 ± 1.0 kcal/mol
Reactions of FC1N2[BH2-][S+]12
→ BS/N=C/F: ΔE = -17.3 ± 0.3 kcal/mol; barrier 33.8 ± 0.4 kcal/mol
→ F/C=N/BS: ΔE = -56.6 ± 0.3 kcal/mol; barrier 38.5 ± 2.0 kcal/mol
→ F[BH2-][S+]1C=N1: ΔE = -5.3 ± 0.3 kcal/mol; barrier 40.9 ± 0.4 kcal/mol
Reactions of O=C1C=NC(S)=C=C1O
→ O=C=C/N=C(/S)C#CO: ΔE = 10.1 ± 2.1 kcal/mol; barrier 18.4 ± 2.2 kcal/mol
→ O=C1C=NC(=S)C=C1O: ΔE = -49.3 ± 2.1 kcal/mol; barrier 20.4 ± 2.1 kcal/mol
→ O=C1C=NC(S)=CC1=O: ΔE = -40.4 ± 2.1 kcal/mol; barrier 30.6 ± 2.1 kcal/mol
→ O=C1C=[NH+]C([S-])=C=C1O: ΔE = 2.9 ± 2.1 kcal/mol; barrier 32.1 ± 2.2 kcal/mol
Reactions of COC/C=C(/C)S
→ C=CC(C)=S.CO: ΔE = 10.8 ± 0.5 kcal/mol; barrier 26.1 ± 0.5 kcal/mol
→ C=CC(C)S.C=O: ΔE = 11.9 ± 0.5 kcal/mol; barrier 51.7 ± 0.6 kcal/mol
→ C.COCC=C=S: ΔE = 22.5 ± 0.5 kcal/mol; barrier 103.2 ± 0.5 kcal/mol
Reactions of CCC(S)NOC
→ CCC([S-])[NH2+]OC: ΔE = 24.1 ± 0.5 kcal/mol; barrier 32.7 ± 0.5 kcal/mol
→ CC/C=N/OC.S: ΔE = 8.5 ± 0.5 kcal/mol; barrier 47.3 ± 0.5 kcal/mol
→ CCC1NS1.CO: ΔE = -3.9 ± 0.5 kcal/mol; barrier 52.2 ± 2.1 kcal/mol
→ C/C=C/NOC.S: ΔE = 21.4 ± 0.5 kcal/mol; barrier 56.8 ± 0.5 kcal/mol
→ CCC(NS)OC: ΔE = -22.8 ± 0.5 kcal/mol; barrier 57.6 ± 0.6 kcal/mol
→ CCC(=N)S.CO: ΔE = -23.9 ± 0.5 kcal/mol; barrier 61.6 ± 0.5 kcal/mol
Reactions of C/N=C/C(C)N.CC(=S)/N=C/Br
→ CC1=N[C@H](Br)[C@H]([C@@H](C)N)N(C)S1: ΔE = -24.5 ± 0.8 kcal/mol; barrier 19.6 ± 0.9 kcal/mol
→ C=N[C@H]([C@@H](C)N)[C@@H](Br)NC(C)=S: ΔE = -35.2 ± 0.8 kcal/mol; barrier 35.4 ± 0.8 kcal/mol
Reactions of CCC/C(CO)=C(\N)Br
→ C=C.C=C(CO)C(N)Br: ΔE = 25.3 ± 0.7 kcal/mol; barrier 64.2 ± 0.7 kcal/mol
→ C=C(CO)C(=N)Br.CC: ΔE = 17.0 ± 0.6 kcal/mol; barrier 70.9 ± 0.6 kcal/mol
→ C=O.CCC/C=C(\N)Br: ΔE = 20.5 ± 0.6 kcal/mol; barrier 71.2 ± 0.6 kcal/mol
→ C=O.CCC/C=C(/N)Br: ΔE = 20.4 ± 0.6 kcal/mol; barrier 72.8 ± 0.7 kcal/mol
Reactions of C/C=C1/CC(Cl)=NC(=O)O1
→ C[C@H]1C(=O)C[C@@]1(Cl)N=C=O: ΔE = 2.3 ± 0.7 kcal/mol; barrier 44.1 ± 0.7 kcal/mol
→ C=C(Cl)N=C=O.CC=C=O: ΔE = 29.5 ± 0.7 kcal/mol; barrier 47.1 ± 0.7 kcal/mol
→ C=C[C@]12CC(Cl)=N[C@@]1(O)O2: ΔE = 27.2 ± 0.7 kcal/mol; barrier 55.8 ± 0.7 kcal/mol
→ C=C[C@]12C[C@@]1(Cl)NC(=O)O2: ΔE = 11.0 ± 0.7 kcal/mol; barrier 65.8 ± 0.7 kcal/mol
→ C/C=C(O)/C=C(/Cl)N=C=O: ΔE = 5.9 ± 0.7 kcal/mol; barrier 68.2 ± 0.7 kcal/mol
→ C/C=C1/C=C(Cl)N=C(O)O1: ΔE = 2.6 ± 0.7 kcal/mol; barrier 83.2 ± 0.7 kcal/mol
Reactions of C=C(F)C(=O)C1C=C1C
→ C[C@]12C[C@]3(F)C(=O)[C@H]1[C@H]23: ΔE = -11.3 ± 0.7 kcal/mol; barrier 40.1 ± 0.7 kcal/mol
→ C[C@@]12[C@H]3C(=O)[C@]1(F)C[C@H]32: ΔE = -11.3 ± 0.7 kcal/mol; barrier 41.9 ± 0.7 kcal/mol
→ C=C(F)[C@H]1O[C@@]12C=C2C: ΔE = 29.3 ± 0.7 kcal/mol; barrier 65.2 ± 0.7 kcal/mol